Calculated barriers (electronic energies, gas phase; relative to separate molecules; ±4 kJ/mol)

Reactant: C#[N+][O-].O=C1C=C(CCl)C(=O)O1
Product: O=C1OC(=O)[C@]2(CCl)C=NO[C@H]12
Barrier: 51 kJ/mol

Reactant: C#[N+][O-].O=C1C=C(CCl)C(=O)O1
Product: O=C1C=C(CCl)C2(OC=NO2)O1
Barrier: 75 kJ/mol

Reactant: C#[N+][O-].O=C1C=C(CCl)C(=O)O1
Product: C=C1C(=O)OC(=O)C1O/N=C\Cl
Barrier: 151 kJ/mol

Reactant: C#[N+][O-].O=C1C=C(CCl)C(=O)O1
Product: C#N.O=C1OC2(C=C1CCl)OO2
Barrier: 248 kJ/mol